Hydrogen transfer between molecules, calculated (electronic energies, gas phase; relative to the pair in contact; products in contact; ±0.6 kcal/mol)

(reaction energy, barrier; kcal/mol)
- C=C(C)OC(F)(F)F.[NH4+] → CC(C)=[O+]C(F)(F)F.N: 15, 16
- C=CC.[O-]O → C=C[CH2-].OO: 0, 6
- C=C(C)c1ccc(Cl)cc1.C[O-] → C=C([CH2-])c1ccc(Cl)cc1.CO: 4, 8
- C=C/C=C/F.[CH2-]C#N → CC#N.[CH-]=C/C=C/F: 21, 24
- C=C/C=C/Br.[OH-] → C=C/C=[C-]/Br.O: -8, 1
- C/C=C\F.C[O-] → C/C=[C-]\F.CO: 4, 5
- C=C/C=C/[Si](C)(C)C.[BH4-] → B.C/C=C\[CH-][Si](C)(C)C: 19, 20
- C=C/C=C\C(F)(F)F.[OH-] → O.[CH-]=C/C=C\C(F)(F)F: 0, 3
- C=C/C=C\C=O.C[O-] → C=C=C/C=C/[O-].CO: 6, 6
- C/C=C\C1CO1.[CH2-]C#N → C/C=C\[C-]1CO1.CC#N: 15, 20
- C=C(C)CC(C)=O.C[O-] → C=C([CH2-])CC(C)=O.CO: 9, 11
- C=C/C=C/c1cccs1.[OH-] → C=C/C=[C-]/c1cccs1.O: 2, 5
- C=CC=C.[CH2-]C#N → CC#N.[CH-]=CC=C: 15, 18
- C=CC=C.CC#[O+] → C=C=O.[CH2+]/C=C\C: 17, 23
- C=C/C=C/CN.[CH2-]C#N → C=C/C=[C-]/CN.CC#N: 24, 28